Calculated reactions and barriers (gas phase, electronic energies; relative to separate molecules; ±0.9 kcal/mol)

CC[OH:3].N#Cc1ccc([C:1]#[CH:2])cc1 → CC[O:3][C:1](c1ccc(C#N)cc1)=[CH2:2] (addition): broken O3–H4; formed C1–O3, C2–H4; barrier 46 kcal/mol; reaction energy -35 kcal/mol

CC[OH:3].N#Cc1ccc(C#[CH:1])[cH:2]c1 → CC[O:3][CH:1]=C=C1C=CC(C#N)=C[CH2:2]1 (addition): broken O3–H4; formed C1–O3, C2–H4; barrier 65 kcal/mol; reaction energy +13 kcal/mol